Isomers, calculated energies in kcal/mol (gas phase, no zero-point energy; best shapes found; ±0.8 kcal/mol)

O=[N+]([O-])CSCCc1ccccc1  0.0
O=NOCSCCc1ccccc1  1.6
[O-]/[N+](O)=C/SCCc1ccccc1  13.8

---

Nc1ccc(CSCCl)cc1  0.0
NC1=C[C@@H]2C(=CC1)CS[C@@H]2Cl  14.7
N=C1C=CC(CSCCl)=CC1  26.9
NC1C=CC(=CSCCl)C=C1  32.8

---

Clc1ccc(CSCc2ccncc2)cc1  0.0
ClC1=C[C@@H]2C(=CC1)CS[C@H]2c1ccncc1  14.6
ClC1=C[C@@H]2[C@@H]3C=N[C@H]4C=C3CSC[C@]42C=C1  58.4

---

CSOC=C=CCC(=O)O  0.0
CS(=O)C1=CC1CC(=O)O  14.9
C[S+]1OC(=O)CC2[C-]1C2O  25.5
CS(=O)#C/C=C/CC(=O)O  27.0
CS(=O)#C/C=C\CC(=O)O  28.3
C[S+]1OC2(O)CC3[C-]1C3O2  29.1
CS(=O)C1=CC1C=C(O)O  35.5
C[S+](O)C1=C[C-]1CC(=O)O  46.6